Calculated reaction path (electronic energies, gas phase; machine-learned potential, ±0.8 kcal/mol)

O=C/C=C\C(=O)O.O=N[O-] → O=NOC(/C=C\[O-])C(=O)O (addition)

Reactant (Å):
C 0.2 -0.1 0.3
C -0.4 0.4 -0.8
C -1.1 1.7 -0.8
O -1.2 2.4 0.1
C 0.2 0.7 1.6
O 1.1 1.4 2.0
O -0.8 0.3 2.4
H 0.7 -1.1 0.3
H -0.3 -0.2 -1.7
H -1.4 2.0 -1.8
H -0.7 0.8 3.2
O 1.2 -2.8 -0.5
N 0.8 -2.5 -1.7
O 0.9 -3.4 -2.5

Transition state (Å), 9.3 kcal/mol above it:
C 0.5 -0.0 -0.3
C -0.5 0.6 -1.1
C -1.5 1.5 -0.6
O -1.6 1.9 0.5
C 0.7 0.5 1.1
O 1.6 1.3 1.3
O -0.0 -0.1 2.0
H 1.4 -0.4 -0.8
H -0.5 0.4 -2.2
H -2.1 1.9 -1.4
H 0.2 0.4 2.8
O -0.0 -1.8 0.1
N 0.8 -2.6 -0.6
O 0.5 -3.8 -0.5

Product (Å), at +5.4 kcal/mol:
C 0.4 -0.2 -0.4
C -0.5 0.6 -1.2
C -1.4 1.5 -0.6
O -1.6 1.7 0.6
C 0.7 0.4 0.9
O 1.5 1.3 1.0
O 0.2 -0.3 2.0
H 1.3 -0.4 -0.9
H -0.5 0.6 -2.3
H -2.0 2.1 -1.3
H 0.5 0.2 2.7
O -0.2 -1.6 -0.2
N 0.8 -2.5 -0.1
O 0.3 -3.6 0.1

Changing bonds at start, saddle and product (Å; atoms numbered as listed): C1-O12 3.03, 1.88, 1.50